Calculated reaction energies (gas phase, no zero-point energy; relative to separate molecules; products in contact; ±0.7 kcal/mol)

reaction, reaction energy (kcal/mol)
C=CC(=C)OC.C=CSC >> COC1=CCCC(SC)C1  -42
C=CC(=C)OC.C=C[SiH3] >> COC1=CCC([SiH3])CC1  -43
C=CC(=C)OC.C=C[SiH3] >> COC1=CCCC([SiH3])C1  -43
C=CC(=C)OC.C=C[SiH3] >> C=C[SiH2]C/C(=C\C)OC  -30
C=CC(=C)OC.C=C[SiH3] >> C=C[SiH2]C/C=C(\C)OC  -30
C=CC(=C)OC.C=C[SiH3] >> C=C=C(CCC[SiH3])OC  -9
C=CCC(C)=O.C=CN(C)C >> CC(=O)/C=C/CC(C)N(C)C  -22
C=CCC(C)=O.C=CN(C)C >> C=CCC(CC(C)=O)N(C)C  -19
C=CCC(C)=O.C=CN(C)C >> C=CCC(=C)OCCN(C)C  1
C=CB(O)O.C=CN(C)C >> C=CB([O-])O.CC=[N+](C)C  23
C=CB(O)O.C=CN(C)C >> C=CB(O)OC(C)N(C)C  -15
C=CB(O)O.C=CN(C)C >> CN(C)[C@@H]1CC[C@H]1B(O)O  -15
C=CB(O)O.C=CN(C)C >> C=CB(O)OCCN(C)C  -8
C=CB(O)O.C=CN(C)C >> C/N=C\CCC(C)B(O)O  -24